Lowest calculated barriers found (electronic energies, gas phase; products in contact; ±0.6 kcal/mol)

Start: O=C(O)CC(Cl)CC[O-]
  O=C(O)/C=C/CCO.[Cl-]   barrier 1.2 kcal/mol; reaction energy -31.2 kcal/mol
  O=C(O)C[C-](Cl)CCO   barrier 17.3 kcal/mol; reaction energy 13.4 kcal/mol
  C=CCC(=O)O.C=O.[Cl-]   barrier 21.4 kcal/mol; reaction energy -17.6 kcal/mol
  O=C(O)C/C=C/CO.[Cl-]   barrier 33.2 kcal/mol; reaction energy -29.1 kcal/mol